Addition, calculated barrier (electronic energies, gas phase; relative to separate molecules; ±3 kJ/mol)

barrier in kJ/mol
B.CC(C)(C)c1ccc[nH]1 → B[C@@H]1C=CN[C@H]1C(C)(C)C: 8
ClC1=NSS1.N=C=C(N)OO → N#C[C@@](N)(OO)[C@@]1(Cl)NSS1: 69
Br.Nc1ccc[nH]1 → N[C@@H]1C=C[C@@H](Br)N1: 69
Cl.FCc1ccc[nH]1 → FC[C@@H]1C=C[C@@H](Cl)N1: 103
C=CO.Fc1ccc[nH]1 → O=CCC1CC=C(F)N1: 149
C=P.c1cc[nH]c1 → PCC1C=CN=C1: 163
CP(C)c1ccc[nH]1.[SiH4] → CP(C)C1([SiH3])C=CCN1: 181
C#N.Sc1ccc[nH]1 → N#C[C@@H]1C=C[C@@H](S)N1: 197
C#N.FC(F)(F)c1ccc[nH]1 → N=CC1C=NC(C(F)(F)F)=C1: 203
c1c[nH]cn1.c1cc[nH]c1 → C1=C[C@@H]([C@@H]2CNC=N2)C=N1: 221